Easiest reactions found, calculated (electronic energies, gas phase; reactants and products apart; closed-shell steps only)

reaction, barrier, reaction energy (kJ/mol)
C=CC(C)(C)/C(O)=C/C>>C[C@@H]1C(=O)C(C)(C)[C@@H]1C,176 ± 2,-48 ± 2
C=CC(C)(C)/C(O)=C/C>>CC=C(C)C.CC=C=O,176 ± 2,+68 ± 2
C=CC(C)(C)/C(O)=C/C>>C=C[C@@]1(O)[C@@H](C)C1(C)C,254 ± 2,+43 ± 2
C=CC(C)(C)/C(O)=C/C>>C=CC(C)C.CC=C=O,378 ± 2,+81 ± 2
C=CBC(=C)N1C2N=S21>>C=CBC(=C)/N=C/N=S,117 ± 9,+44 ± 9
C=CBC(=C)N1C2N=S21>>C=CB1CC1N1C2N=S21,186 ± 3,+75 ± 3
C=CBC(=C)N1C2N=S21>>C#N.C=CBC(=C)N=S,288 ± 9,+75 ± 9
C=C1NC1OC.N[C@@H](O)[C@H]1CO1>>CO[C@@H]1N[C@@]1(C)N[C@@H](O)[C@H]1CO1,191 ± 4,-128 ± 4
C=C1NC1OC.N[C@@H](O)[C@H]1CO1>>CO[C@@H]1N[C@]1(C)O[C@H](N)[C@H]1CO1,211 ± 4,-118 ± 4
CC1(O)NOC=C1N>>C[C@@]1(O)N[C@@]1(N)C=O,120 ± 9,-108 ± 2
CC1(O)NOC=C1N>>Cc1nocc1N.O,165 ± 2,-65 ± 2
CC1(O)NOC=C1N>>Cc1[nH+]occ1[NH-].O,175 ± 2,+147 ± 2
CC1(O)NOC=C1N>>C[C@@]12NOC[C@]1(N)O2,257 ± 2,+47 ± 2
CC1(O)NOC=C1N>>CC(=O)NO/C=C/N,295 ± 2,+8 ± 2
CC1(O)NOC=C1N>>C[C@@]1(O)N2OC[C@@]21N,309 ± 3,+106 ± 2
CCC1NNPCO1>>CCC1[NH2+]N[P-]CO1,217 ± 2,+186 ± 2
CCC1NNPCO1>>C=PNNC(O)CC,274 ± 2,+21 ± 2
CCC1NNPCO1>>C=[PH]1NNC(CC)O1,332 ± 9,+13 ± 2
CCC1NNPCO1>>CC[C-]1N[NH2+]PCO1,346 ± 2,+341 ± 2
CCC1NNPCO1>>C=P.CCC=O.N=N,377 ± 9,+223 ± 2
CCc1cc(=N)n(C)o1>>CCC(=O)/C=C1/NN1C,187 ± 3,+82 ± 3
CCc1cc(=N)n(C)o1>>C=C(CC)ON(C)C#N,449 ± 3,+108 ± 3